Lowest calculated barriers found (gas phase, electronic energies; reactants and products apart; closed-shell steps only; machine-learned potential)

From C/C=C(/C)S.N#CC12[CH-][S+]1N2
→ CC(=S)[C@H](C)[C@H]1SN[C@@H]1C#N: barrier 102 ± 3 kJ/mol, ΔE = -93 ± 3 kJ/mol
→ CC(=S)[C@H](C)[C@@]1(C#N)CSN1: barrier 103 ± 3 kJ/mol, ΔE = -91 ± 3 kJ/mol
→ CC(=S)[C@H](C)[C@]1(C#N)CSN1: barrier 109 ± 3 kJ/mol, ΔE = -91 ± 3 kJ/mol
→ CC(=S)[C@H](C)[C@@H]1SN[C@H]1C#N: barrier 125 ± 3 kJ/mol, ΔE = -92 ± 3 kJ/mol
→ CC(=S)C(C)/N=C/C12[CH-][S+]1N2: barrier 132 ± 3 kJ/mol, ΔE = -27 ± 3 kJ/mol  (addition)
→ C=C(S)C(C)C(=N)C1=CSN1: barrier 146 ± 3 kJ/mol, ΔE = -28 ± 3 kJ/mol
→ C=CC(C)(S)/N=C/C12[CH-][S+]1N2: barrier 174 ± 3 kJ/mol, ΔE = -7 ± 3 kJ/mol  (addition)
From C/N=C(\F)CF.CC1=CC1(O)F
→ C=N[C@](F)(CF)[C@@H]1[C@@H](C)[C@]1(O)F: barrier 131 ± 4 kJ/mol, ΔE = -153 ± 4 kJ/mol  (addition)
From CC(=N)[C@](C)(Cl)[C@@H](C)O
→ C/C(N)=C(\C)Cl.CC=O: barrier 146 ± 3 kJ/mol, ΔE = 69 ± 3 kJ/mol  (loss of acetaldehyde)
→ C[C@H]1O[C@](C)(N)[C@]1(C)Cl: barrier 188 ± 3 kJ/mol, ΔE = 26 ± 3 kJ/mol
→ C=CC(C)(Cl)C(C)=N.O: barrier 302 ± 3 kJ/mol, ΔE = 71 ± 3 kJ/mol  (loss of water)
→ CC(=N)C(C)Cl.CC=O: barrier 380 ± 3 kJ/mol, ΔE = 66 ± 3 kJ/mol  (loss of acetaldehyde)
→ CC#N.C[C@@H](O)[C@@H](C)Cl: barrier 416 ± 3 kJ/mol, ΔE = 18 ± 3 kJ/mol
From CC1=CC(C)SS1
→ C/C=C\C(C)=S=S: barrier 137 ± 2 kJ/mol, ΔE = 74 ± 2 kJ/mol  (ring opening)
→ CC(=S)/C=C(/C)S: barrier 273 ± 2 kJ/mol, ΔE = 49 ± 2 kJ/mol
→ CC(=S)CC(C)=S: barrier 291 ± 9 kJ/mol, ΔE = 64 ± 2 kJ/mol
→ CC(=S)C(C)C=S: barrier 335 ± 9 kJ/mol, ΔE = 79 ± 2 kJ/mol
From CC1(C)CC(Br)C2=C1CC2
→ C=C1C(=C)C(C)(C)CC1Br: barrier 141 ± 3 kJ/mol, ΔE = -74 ± 3 kJ/mol  (ring opening)
→ C.CC1=C2CCC2=C(Br)C1: barrier 334 ± 3 kJ/mol, ΔE = 88 ± 3 kJ/mol  (loss of methane)
From O=C1CC2NN12
→ C=CNN=C=O: barrier 112 ± 2 kJ/mol, ΔE = -79 ± 2 kJ/mol
→ N=CN1CC1=O: barrier 162 ± 9 kJ/mol, ΔE = -74 ± 2 kJ/mol
→ C1=NN1.C=C=O: barrier 253 ± 2 kJ/mol, ΔE = 159 ± 2 kJ/mol  (retro-[2+2] cycloaddition)
→ O=CCC1N=N1: barrier 256 ± 2 kJ/mol, ΔE = -20 ± 2 kJ/mol
→ O=C1C[C-]2N[NH+]12: barrier 270 ± 2 kJ/mol, ΔE = 195 ± 2 kJ/mol  ([1,2] hydrogen shift)
From C[C@H]1O[C@@H](CO)[C@H](Br)C=C1F
→ Br.CC1=C(F)C=CC(CO)O1: barrier 179 ± 3 kJ/mol, ΔE = 79 ± 3 kJ/mol  (loss of hydrogen bromide)
→ C[C@H]1O[C@H]2CO[C@]1(F)C[C@H]2Br: barrier 271 ± 3 kJ/mol, ΔE = -38 ± 3 kJ/mol
→ C=C/C(F)=C\[C@@H](Br)[C@@H](O)CO: barrier 314 ± 3 kJ/mol, ΔE = 55 ± 3 kJ/mol
→ C/C=C(/F)CC(Br)C(=O)CO: barrier 334 ± 3 kJ/mol, ΔE = 7 ± 3 kJ/mol
→ CC(O)/C(F)=C\C(Br)=C\CO: barrier 342 ± 3 kJ/mol, ΔE = 71 ± 3 kJ/mol
→ C/C=C(\F)[C@H](CO)[C@@H](Br)C=O: barrier 359 ± 9 kJ/mol, ΔE = 30 ± 3 kJ/mol
→ C=O.C[C@H]1OC[C@H](Br)C=C1F: barrier 442 ± 3 kJ/mol, ΔE = 97 ± 3 kJ/mol  (loss of formaldehyde)
From CCCC1(C)CNC1
→ C=C(CCC)CNC: barrier 419 ± 2 kJ/mol, ΔE = -5 ± 2 kJ/mol
→ CCC[NH+]1C[C-](C)C1: barrier 446 ± 2 kJ/mol, ΔE = 293 ± 2 kJ/mol